Lowest calculated barriers found (gas phase, no zero-point energy; products apart; from a machine-learned potential, ±0.6 kcal/mol)

# CC(F)(Br)C1=C(O)CC1

| product | barrier (kcal/mol) | reaction energy (kcal/mol) | kind |
|---|---|---|---|
| Br.C/C(F)=C1/CCC1=O | 18 | 6 | loss of hydrogen bromide |
| C/C(Br)=C1/CCC1=O.F | 32 | 0 | loss of hydrogen fluoride |
| C=C(O)C(=C)C(C)(F)Br | 38 | -1 | ring opening |
| C[C@](F)(Br)[C@H]1CCC1=O | 70 | -12 |  |